Computed reactions, easiest found (electronic energies, gas phase; reactants and products apart; closed-shell steps only)

From CCN(O)C(O)[SiH3]
1. CC/N=C/O.O[SiH3]; activation energy 134 ± 2 kJ/mol, energy change -241 ± 2 kJ/mol
2. CC/N=C(/O)[SiH3].O; activation energy 228 ± 2 kJ/mol, energy change -144 ± 2 kJ/mol  (loss of water)
3. CC[NH+](O)C(O)[SiH2-]; activation energy 231 ± 2 kJ/mol, energy change 163 ± 2 kJ/mol  ([1,3] hydrogen shift)
4. CCN(O)[SiH2]CO; activation energy 240 ± 2 kJ/mol, energy change -61 ± 2 kJ/mol
5. C/C=N\C(O)[SiH3].O; activation energy 272 ± 2 kJ/mol, energy change -88 ± 2 kJ/mol  (loss of water)

* * *

From C=C(CC)C(N)=C=C=O
1. C=C(CC)C(=N)C=C=O; activation energy 179 ± 3 kJ/mol, energy change -22 ± 3 kJ/mol  ([1,3] hydrogen shift)
2. CCC1=C(N)C(=C=O)C1; activation energy 184 ± 3 kJ/mol, energy change 39 ± 3 kJ/mol  (ring closure (ring of 4))
3. CCC1(C)C(=N)C1=C=O; activation energy 265 ± 3 kJ/mol, energy change 83 ± 3 kJ/mol

* * *

From CC(N)(N)C#CO
1. CC(N)=C=C(N)O; activation energy 184 ± 2 kJ/mol, energy change -73 ± 2 kJ/mol  ([1,3] shift of a group)
2. C/C(N)=C(\N)[C]O; activation energy 226 ± 2 kJ/mol, energy change 13 ± 2 kJ/mol  ([1,2] shift of a group)
3. CC(=N)C#CO.N; activation energy 237 ± 2 kJ/mol, energy change 35 ± 2 kJ/mol  (loss of ammonia)
4. CC(N)(N)C=C=O; activation energy 255 ± 2 kJ/mol, energy change -136 ± 2 kJ/mol
5. C=C(N)C#CO.N; activation energy 298 ± 2 kJ/mol, energy change 55 ± 2 kJ/mol  (loss of ammonia)

* * *

From COOP(C)N.C[SiH2]C1=CN1
1. COOP(C)NC1([SiH2]C)[CH-][NH2+]1; activation energy 136 ± 3 kJ/mol, energy change -18 ± 3 kJ/mol  (addition)

* * *

From C=C(O)C(C)(O)COS
1. CC(=O)C(C)(O)COS; activation energy 246 ± 3 kJ/mol, energy change -47 ± 3 kJ/mol  ([1,3] hydrogen shift)
2. CC(C)(O)C(=O)COS; activation energy 267 ± 3 kJ/mol, energy change -25 ± 3 kJ/mol
3. C=C(O)C(=C)COS.O; activation energy 325 ± 3 kJ/mol, energy change 74 ± 3 kJ/mol  (loss of water)
4. C=C(O)/C(C)=C/OS.O; activation energy 332 ± 3 kJ/mol, energy change 49 ± 3 kJ/mol  (loss of water)
5. C#CC(C)(O)COS.O; activation energy 370 ± 3 kJ/mol, energy change 146 ± 3 kJ/mol  (loss of water)
6. C=C=O.CC(O)COS; activation energy 414 ± 3 kJ/mol, energy change 87 ± 3 kJ/mol  (loss of ketene)
7. C.C=C(O)C(=O)COS; activation energy 421 ± 3 kJ/mol, energy change 46 ± 3 kJ/mol  (loss of methane)

* * *

From C=C(/N=C\C)/N=C(/C)SO
1. C/C=N\C(C)=N\C(C)=S=O; activation energy 54 ± 3 kJ/mol, energy change -37 ± 3 kJ/mol  ([1,6] hydrogen shift)

* * *

From CN(C)C1=CC[C@]2(Cl)S[C@@H]2C1
1. CN(C)C1=CCC(Cl)=C(S)C1; activation energy 228 ± 9 kJ/mol, energy change -14 ± 3 kJ/mol
2. CN(C)C1=CC=C(Cl)C(S)C1; activation energy 232 ± 3 kJ/mol, energy change -16 ± 3 kJ/mol
3. CN(C)C1=CCC(S)(Cl)C=C1; activation energy 246 ± 3 kJ/mol, energy change 2 ± 3 kJ/mol
4. CN(C)C1=CCC(C(=S)Cl)C1; activation energy 277 ± 9 kJ/mol, energy change -2 ± 3 kJ/mol

* * *

From C[C@]1(O)C[C@@H](S)[C@H](Cl)S1
1. CC(=O)C[C@@H](S)[C@@H](S)Cl; activation energy 199 ± 3 kJ/mol, energy change 30 ± 3 kJ/mol
2. C=C(O)C[C@@H](S)[C@@H](S)Cl; activation energy 246 ± 3 kJ/mol, energy change 90 ± 3 kJ/mol
3. C/C(O)=C\[C@@H](S)[C@@H](S)Cl; activation energy 274 ± 3 kJ/mol, energy change 82 ± 3 kJ/mol
4. CC1=C[C@@H](S)[C@H](Cl)S1.O; activation energy 284 ± 3 kJ/mol, energy change 51 ± 3 kJ/mol  (loss of water)
5. C=C1C[C@@H](S)[C@H](Cl)S1.O; activation energy 293 ± 3 kJ/mol, energy change 61 ± 3 kJ/mol  (loss of water)
6. CC(C)(O)SC(Cl)C=S; activation energy 334 ± 3 kJ/mol, energy change 90 ± 3 kJ/mol
7. CC(O)(CC=S)SCCl; activation energy 350 ± 3 kJ/mol, energy change 93 ± 3 kJ/mol